Calculated reaction energies (gas phase, electronic energies; reactants and products apart; closed-shell steps only; ±0.6 kcal/mol)

reaction, reaction energy (kcal/mol)
C#C[C@@H](C)[C@](C)(N)O >> C#CC(C)C(C)=O.N  +9.4
C#C[C@@H](C)[C@](C)(N)O >> C=C=CC.CC(N)=O  -0.9
C#C[C@@H](C)[C@](C)(N)O >> C#CC(C)C(C)=N.O  +13.8
C#C[C@@H](C)[C@](C)(N)O >> C=C1O[C@@](C)(N)[C@@H]1C  -11.7
O[C@@H]1CC(=S)O[C@H]1O >> O=CC(O)CC(O)=S  +2.8
O[C@@H]1CC(=S)O[C@H]1O >> O=COC(=S)CCO  +9.0
O[C@@H]1CC(=S)O[C@H]1O >> O=CCC(=S)OCO  +12.2
CO[C@@]1(F)C[C@H](C)CS1 >> CO/C(F)=C\C(C)CS  +23.7
CO[C@@]1(F)C[C@H](C)CS1 >> CC1CSC(=O)C1.CF  +2.2
CO[C@@]1(F)C[C@H](C)CS1 >> CC1C=C(F)SC1.CO  +28.2
CO[C@@]1(F)C[C@H](C)CS1 >> C=C(C)CC(F)(S)OC  +20.5
CO[C@@]1(F)C[C@H](C)CS1 >> COCC(C)CC(F)=S  +19.8
CO[C@@]1(F)C[C@H](C)CS1 >> C=O.CC1C[SH+][C-](F)C1  +90.0
C#C/C(C)=C/N.CN1[C@@H](N)[C@@H]1Cl >> C=C=C(C)[C@@H](N)[C@]1(Cl)[C@H](N)N1C  -22.9
CC1=CC(=N)C[C@@H]2[C@H](C)[C@@H]12 >> CC1=C[C@@H](C)[C@H]2CC(=N)[C@@H]12  -29.7
CC1=CC(=N)C[C@@H]2[C@H](C)[C@@H]12 >> CC1=C2[C@@H](C)[C@H]2CC(N)=C1  -8.3
O=C1S[C@@]2(SBr)N=N[C@@H]12 >> N#N.O=C1C=C(SBr)S1  -59.4
O=C1S[C@@]2(SBr)N=N[C@@H]12 >> O=c1cnnc(SBr)s1  -24.4
O=C1S[C@@]2(SBr)N=N[C@@H]12 >> BrSC1=NN=C1.O=C=S  +15.7
C/C(S)=N\CCN(C)C >> CC(=S)NCCN(C)C  -15.5
C/C(S)=N\CCN(C)C >> C=NC(=C)S.CN(C)C  +29.1
CC/C=C/C(S)S >> CC/C=C/C=S.S  +12.6
CC/C=C/C(S)S >> CCC[C@@H]1S[C@H]1S  -4.0
CC/C=C/C(S)S >> CCCC(S)C=S  -2.4
CC/C=C/C(S)S >> C/C=C/C=C\S.S  +14.5
BrC1CCCCO1 >> Br.C1=COCCC1  +21.1
BrC1CCCCO1 >> O=CCCCCBr  +4.7
BrC1CCCCO1 >> Br.C1C[C@@H]2O[C@@H]2C1  +27.4
BrC1CCCCO1 >> OCCC/C=C/Br  +19.0
BrC1CCCCO1 >> OCC[C@@H]1C[C@H]1Br  +25.2
C=C(F)OCCC(C)=O >> C=CC(C)=O.CC(=O)F  -9.9
C=C(F)OCCC(C)=O >> CC1=CCOC(F)CO1  +1.8
C=C(F)OCCC(C)=O >> C=C(O)CCOC(=C)F  +11.0
C=C(F)OCCC(C)=O >> C=C(F)OC/C=C(/C)O  +9.1
C=C(F)OCCC(C)=O >> C=C1CCOC(F)CO1  +5.4
C=C(F)OCCC(C)=O >> F[C@@]12CO[C@@H](CCO1)C2  -10.1
CC(=O)N(C#[NH+])C[SiH3] >> CC(=O)[N+](=C=[NH2+])C[SiH2-]  +35.1
CC(=O)N(C#[NH+])C[SiH3] >> C=C(O)N(C#[NH+])C[SiH3]  +14.6
CC1NCCOC(=S)O1 >> C/C=[NH+]\CCOC([O-])=S  +14.4
CC1NCCOC(=S)O1 >> CC1NCCOC(=O)S1  -11.4
CC1NCCOC(=S)O1 >> C[C@@H]1O[C@@]2(S)OCCN12  +14.7
CC1NCCOC(=S)O1 >> C=CNC(C)OC(=O)S  -10.1
CC1NCCOC(=S)O1 >> CC1NCCO1.O=C=S  -13.7
CC1NCCOC(=S)O1 >> CC(=O)NCCOC=S  -12.7